Isomers by computed energy, kcal/mol (gas phase, electronic energies; best shapes found; ±0.6 kcal/mol)

| isomer | energy |
|---|---|
| O=C(O)CCOP(=O)(O)O | 0.0 |
| O=C1CCOP(O)(O)(O)O1 | 19.2 |
| O=P(O)(O)OCC=C(O)O | 27.3 |

---

| isomer | energy |
|---|---|
| C=C[SiH](C)OCC | 0.0 |
| C=[Si](CC)OCC | 20.7 |
| C/C=[Si](/C)OCC | 20.9 |
| CCO[Si@@H]1C[C@@H]1C | 23.1 |

---

| isomer | energy |
|---|---|
| NNSC(=O)CF | 0.0 |
| NNS/C(O)=C\F | 18.9 |
| OC1(CF)NNS1 | 20.2 |

---

| isomer | energy |
|---|---|
| CCCOP(=O)(O)O | 0.0 |
| OP1(O)(O)CCCO1 | 23.7 |
| CCC[OH+]P(=O)([O-])O | 30.0 |
| CCCOP(=O)([O-])[OH2+] | 32.5 |
| CCC1OP1(O)(O)O | 43.6 |

---

| isomer | energy |
|---|---|
| O=C1C=C[C@H]2C(=O)[C@@H]1C[C@H]2F | 0.0 |
| O=C1C2=C(O)C=C[C@@H]1[C@H](F)C2 | 44.0 |
| O=C1[C@]23C[C@@H](F)[C@]12CC=C3O | 64.6 |

---

| isomer | energy |
|---|---|
| C=C1[C@@](N)(CC)CO[C@@]1(C)O | 0.0 |
| C=C(C(C)=O)C(N)(CC)CO | 2.7 |
| C=C(O)C(=C)C(N)(CC)CO | 10.9 |